Easiest reactions found, calculated (electronic energies, gas phase; products apart; machine-learned potential)

Reactions of O=C(O)N(Oc1ccccc1)B(O)O
- O=C=O.OB(O)NOc1ccccc1: reaction energy 1.6 ± 1.0 kcal/mol   barrier 52.7 ± 1.0 kcal/mol  (loss of carbon dioxide)
- O=C1OC2(C=CC=CC2)ON1B(O)O: reaction energy 21.9 ± 1.0 kcal/mol   barrier 66.8 ± 1.0 kcal/mol

---

Reactions of CN(N)C(=O)O
- CNN.O=C=O: reaction energy 4.9 ± 0.4 kcal/mol   barrier 39.4 ± 0.4 kcal/mol  (loss of carbon dioxide)
- CN1NC1(O)O: reaction energy 37.2 ± 0.4 kcal/mol   barrier 73.1 ± 0.4 kcal/mol
- C=NC(=O)O.N: reaction energy 2.0 ± 0.4 kcal/mol   barrier 73.3 ± 0.4 kcal/mol  (loss of ammonia)
- CN1NC1=O.O: reaction energy 48.4 ± 0.4 kcal/mol   barrier 75.3 ± 0.4 kcal/mol  (loss of water)
- CO/C(O)=N/N: reaction energy 19.9 ± 0.4 kcal/mol   barrier 81.6 ± 0.5 kcal/mol  ([1,3] shift of a group)
- CN=N.O[C]O: reaction energy 72.3 ± 0.4 kcal/mol   barrier 85.8 ± 0.4 kcal/mol
- C/N=C(\O)ON: reaction energy 37.5 ± 0.4 kcal/mol   barrier 89.6 ± 0.4 kcal/mol  ([1,3] shift of a group)

---

Reactions of C=CCN(C(=O)O)c1ccc(C)cc1
- C=CCNc1ccc(C)cc1.O=C=O: reaction energy 0.8 ± 1.0 kcal/mol   barrier 43.2 ± 1.0 kcal/mol  (loss of carbon dioxide)
- C=C1CN(C(=O)O)C2=CC1C(C)=CC2: reaction energy 56.0 ± 1.0 kcal/mol   barrier 106.7 ± 1.0 kcal/mol

---

Reactions of CC(=O)NN(C(=O)O)c1ccc(F)cc1
- C/C(O)=[NH+]/[N-]c1ccc(F)cc1.O=C=O: reaction energy 22.7 ± 1.1 kcal/mol   barrier 28.9 ± 1.1 kcal/mol  (loss of carbon dioxide)
- CC1=NN(C(=O)O)[C@@H]2C=CC(F)=C[C@H]2O1: reaction energy 33.6 ± 1.1 kcal/mol   barrier 88.5 ± 1.1 kcal/mol

---

Reactions of CS(=O)N(C(=O)O)c1cccs1
- C[S+](O)N(C(=O)[O-])c1cccs1: reaction energy 18.8 ± 0.8 kcal/mol   barrier 21.3 ± 0.9 kcal/mol  ([1,5] hydrogen shift)
- CS(=O)C1C=CS/C1=N/C(=O)O: reaction energy 10.3 ± 0.8 kcal/mol   barrier 49.9 ± 0.8 kcal/mol  ([1,3] shift of a group)
- [CH2-][S+](O)N(C(=O)O)c1cccs1: reaction energy 35.1 ± 0.8 kcal/mol   barrier 59.9 ± 0.9 kcal/mol  ([1,3] hydrogen shift)
- [CH2-][S+]1OC(O)(O)N1c1cccs1: reaction energy 44.0 ± 0.8 kcal/mol   barrier 77.1 ± 0.8 kcal/mol

---

Reactions of CCN([SiH3])C(=O)O
- CC/N=C(\O)O[SiH3]: reaction energy 10.0 ± 0.5 kcal/mol   barrier 18.8 ± 0.5 kcal/mol  ([1,3] shift of a group)
- CCN[SiH3].O=C=O: reaction energy 5.9 ± 0.5 kcal/mol   barrier 47.0 ± 0.5 kcal/mol  (loss of carbon dioxide)
- C=C.OC(O)=N[SiH3]: reaction energy 39.5 ± 0.5 kcal/mol   barrier 63.4 ± 0.5 kcal/mol  (loss of ethylene)
- C=C.O=C(O)N[SiH3]: reaction energy 20.1 ± 0.5 kcal/mol   barrier 84.3 ± 0.5 kcal/mol  (loss of ethylene)
- O=C(O)NCC[SiH3]: reaction energy 13.3 ± 0.5 kcal/mol   barrier 101.6 ± 0.5 kcal/mol